Computed reactions, easiest found (gas phase, no zero-point energy; products in contact)

{
  "reactant": "C=C([O-])Cc1ccc(F)cc1",
  "reactions_ev": [
    {
      "product": "C=C(O)[CH-]c1ccc(F)cc1",
      "barrier": 1.79,
      "reaction_energy": 0.68,
      "error": 0.03,
      "type": "[1,3] hydrogen shift"
    },
    {
      "product": "C=C([CH2-])Oc1ccc(F)cc1",
      "barrier": 2.64,
      "reaction_energy": 1.65,
      "error": 0.03,
      "type": "[1,3] shift of a group"
    },
    {
      "product": "[CH-]=C(O)Cc1ccc(F)cc1",
      "barrier": 2.71,
      "reaction_energy": 1.85,
      "error": 0.03,
      "type": "[1,3] hydrogen shift"
    },
    {
      "product": "C=C(O)Cc1c[c-]c(F)cc1",
      "barrier": 3.27,
      "reaction_energy": 1.37,
      "error": 0.03,
      "type": "hydrogen shift"
    },
    {
      "product": "[CH-]=C(F)/C=C\\C1=COC(=C)C1",
      "barrier": 3.88,
      "reaction_energy": 3.28,
      "error": 0.03,
      "type": "shift of a group"
    }
  ]
}

* * *

{
  "reactant": "[O-]/C(=C/c1ccc(Cl)cc1)Cc1cccs1",
  "reactions_ev": [
    {
      "product": "O/C(=C/c1ccc(Cl)cc1)[CH-]c1cccs1",
      "barrier": 1.83,
      "reaction_energy": 0.52,
      "error": 0.05,
      "type": "[1,3] hydrogen shift"
    }
  ]
}

* * *

{
  "reactant": "CCC/C([O-])=C/O",
  "reactions_ev": [
    {
      "product": "CCC/C(O)=C/[O-]",
      "barrier": 0.41,
      "reaction_energy": 0.09,
      "error": 0.01,
      "type": "[1,4] hydrogen shift"
    },
    {
      "product": "CC[CH-]/C(O)=C/O",
      "barrier": 2.25,
      "reaction_energy": 1.65,
      "error": 0.01,
      "type": "[1,3] hydrogen shift"
    }
  ]
}

* * *

{
  "reactant": "C/C([O-])=C\\Br",
  "reactions_ev": [
    {
      "product": "CC=C=O.[Br-]",
      "barrier": 1.7,
      "reaction_energy": -1.1,
      "error": 0.09,
      "type": "loss of bromide"
    },
    {
      "product": "C/C(Br)=C\\[O-]",
      "barrier": 1.82,
      "reaction_energy": 0.01,
      "error": 0.02
    },
    {
      "product": "[CH2-]/C(O)=C\\Br",
      "barrier": 2.19,
      "reaction_energy": 1.27,
      "error": 0.02,
      "type": "[1,3] hydrogen shift"
    },
    {
      "product": "C/C(O)=[C-]\\Br",
      "barrier": 2.24,
      "reaction_energy": 1.23,
      "error": 0.02,
      "type": "[1,3] hydrogen shift"
    }
  ]
}